Computed reactions, easiest found (gas phase, electronic energies; products apart; ±0.03 eV)

From C=NC1(N)N=NC1=O

| product | barrier (eV) | reaction energy (eV) | kind |
|---|---|---|---|
| C=NC(N)=C=O.N#N | 0.34 | -1.94 | retro-[2+2] cycloaddition |
| C#N.NC1=NNC1=O | 1.92 | -0.23 | loss of hydrogen cyanide |